Calculated reactions, lowest barriers found (gas phase, electronic energies)

reaction, barrier, reaction energy (kcal/mol)
C=CC1(N)CC1=C=O>>C=CC(=N)CC=C=O,24.7 ± 0.6,-21.6 ± 0.6
C=CC1(N)CC1=C=O>>C=C1C(=O)CC=C1N,42.8 ± 0.6,-47.7 ± 0.6
C=CC1(N)CC1=C=O>>C/C=C(/N)C=C=C=O,51.5 ± 2.1,-11.6 ± 0.6